Easiest reactions found, calculated (gas phase, no zero-point energy; reactants and products apart)

reaction, reaction energy, barrier (kJ/mol)
CN1O/C1=N\N.O=C1CC=C1Cl>>CN1O/C1=N\NC1(O)CC=C1Cl,-42 ± 4,140 ± 4
CN1O/C1=N\N.O=C1CC=C1Cl>>CN1O/C1=N\N[C@@H]1CC(=O)[C@H]1Cl,-93 ± 4,147 ± 4
C[SiH2]C(C)C#CF>>CC=C=C(F)[SiH2]C,-69 ± 2,184 ± 2
C[SiH2]C(C)C#CF>>C[C@@H]1/C(=C/F)[Si@@H]1C,-60 ± 2,201 ± 2
C[SiH2]C(C)C#CF>>C[C@@H]1C=C(F)[Si@H]1C,-145 ± 2,218 ± 2
CC1OC=C1N1CN1>>C/C=C(/C=O)N1CN1,-120 ± 2,113 ± 3
CC1OC=C1N1CN1>>CC1NCN=C1C=O,-310 ± 2,129 ± 9
CC1OC=C1N1CN1>>C=[NH+][N-]C1=COC1C,+2 ± 2,133 ± 9
CCC/C(CC)=C(\N)NC>>CCC/C(CC)=C(\[NH-])[NH2+]C,+165 ± 3,207 ± 3
CCC/C(CC)=C(\N)NC>>CCC/C(CC)=C(\[NH3+])[N-]C,+195 ± 3,225 ± 3
CC1=C=NC(=O)S1>>CC(=S)C#N.[C-]#[O+],-165 ± 9,15 ± 9
CC1=C=NC(=O)S1>>C=C1C=NC(=O)S1,-237 ± 9,136 ± 9
C#C/C(N)=C\C.C[C@@H](Br)[C@H]1NS1>>C#C[C@](N)(CC)N1S[C@H]1[C@@H](C)Br,-75 ± 4,205 ± 9